Easiest reactions found, calculated (electronic energies, gas phase; products apart; ±3 kJ/mol)

product, barrier, reaction energy (kJ/mol)

Reactions of C=C1C/C1=C(/N)SSCC=S
C=C1CC1C(N)=S.S=CC=S	104	14
CC1=C(C(=N)SSCC=S)C1	142	-15  ([1,5] hydrogen shift)